Calculated start, saddle point and product (gas phase, electronic energies; from a machine-learned potential, ±0.5 kcal/mol)

C[Si@@H](N)[C@@H]1N[C@@H]1F → C[SiH](N)C/N=C/F

Start (Å)
C 0.783 -1.034 -1.354
Si 0.822 0.504 -0.311
N 0.082 1.816 -1.119
C 0.032 0.119 1.350
N -0.395 -1.286 1.723
C -1.374 -0.301 1.406
F -2.029 -0.426 0.202
H 1.297 -0.855 -2.296
H 1.275 -1.872 -0.857
H -0.243 -1.325 -1.581
H 2.211 0.931 -0.044
H 0.447 2.747 -1.034
H -0.903 1.821 -1.322
H 0.399 0.663 2.213
H -0.269 -1.894 0.919
H -2.071 -0.012 2.178

Saddle point (Å), 52 kcal/mol above the start
C 0.650 -1.106 -1.469
Si 0.799 0.384 -0.386
N 0.020 1.759 -1.010
C 0.167 -0.087 1.353
N -0.857 -1.451 1.778
C -1.349 -0.287 1.366
F -1.947 -0.189 0.078
H 1.089 -0.902 -2.445
H 1.164 -1.963 -1.032
H -0.395 -1.376 -1.603
H 2.204 0.779 -0.158
H 0.403 2.679 -0.886
H -0.977 1.772 -1.148
H 0.527 0.434 2.235
H 0.495 -1.216 1.391
H -1.929 0.369 2.008

Product (Å), -15 kcal/mol from the start
C 0.892 -1.063 -1.578
Si 1.013 0.257 -0.283
N 0.143 1.629 -0.831
C 0.249 -0.327 1.338
N -1.052 -0.922 1.083
C -2.059 -0.238 1.346
F -3.281 -0.716 1.087
H 1.322 -0.736 -2.525
H 1.422 -1.960 -1.260
H -0.151 -1.334 -1.741
H 2.427 0.570 0.040
H 0.254 2.536 -0.411
H -0.103 1.714 -1.803
H 0.203 0.515 2.041
H 0.893 -1.087 1.784
H -2.107 0.755 1.783

Changing bonds at start, saddle and product (Å; atoms numbered as listed): C4–C6 1.47, 1.53, 2.31; N5–H15 1.02, 1.43, 2.07; C4–H15 2.08, 1.18, 1.09


CCN(/C=C/O)OC → C=O.CC/N=C\CO (loss of formaldehyde)

Start (Å)
C -0.021 1.837 -1.482
C -0.770 0.826 -0.631
N -0.147 -0.487 -0.720
C 0.993 -0.727 0.068
C 1.605 0.160 0.859
O 2.787 -0.063 1.510
O -1.105 -1.528 -0.495
C -1.653 -1.507 0.817
H 1.007 1.964 -1.151
H -0.004 1.510 -2.518
H -0.518 2.805 -1.428
H -1.778 0.696 -1.020
H -0.859 1.177 0.406
H 1.401 -1.722 -0.065
H 1.249 1.164 1.026
H 3.068 -0.966 1.344
H -2.239 -2.418 0.896
H -0.869 -1.508 1.576
H -2.306 -0.646 0.969

Saddle point (Å), 26 kcal/mol above the start
C 0.171 1.899 -1.682
C -0.669 0.834 -0.990
N -0.003 -0.456 -1.111
C 0.942 -0.764 -0.258
C 1.129 -0.177 1.000
O 2.060 -0.618 1.870
O -1.580 -1.481 -0.130
C -1.488 -1.248 1.159
H 1.124 2.044 -1.173
H 0.376 1.605 -2.710
H -0.363 2.848 -1.693
H -1.629 0.730 -1.487
H -0.872 1.123 0.046
H 1.480 -1.692 -0.450
H 0.796 0.820 1.241
H 2.380 -1.480 1.586
H -1.457 -2.146 1.792
H -0.398 -0.803 1.391
H -2.159 -0.475 1.562

Product (Å), -29 kcal/mol from the start
C -0.159 2.661 -2.432
C -0.238 1.696 -1.266
N 0.794 0.669 -1.391
C 1.047 -0.039 -0.370
C 0.387 0.047 0.983
O 0.908 -0.893 1.895
O -0.019 -3.551 1.421
C -0.908 -3.529 2.240
H 0.783 3.207 -2.410
H -0.210 2.119 -3.373
H -0.975 3.381 -2.393
H -1.216 1.207 -1.251
H -0.143 2.239 -0.321
H 1.815 -0.806 -0.464
H 0.559 1.033 1.419
H 0.760 -1.777 1.542
H -1.485 -4.430 2.479
H -0.699 -0.062 0.872
H -1.159 -2.608 2.780

Bond lengths, start to saddle to product (Å; atoms in order): N3–O7 1.43, 2.12, 5.14; C8–H18 1.09, 1.20, 3.73; C5–H18 3.07, 1.70, 1.10